Loss of hydrogen sulfide, calculated (gas phase, electronic energies; products apart; closed-shell steps only)

(barrier, reaction energy; kcal/mol)
C=C=C(CC)C(F)S | C#C/C(=C\F)CC.S | 63.6 ± 0.6 | 20.6 ± 0.6
C#C[C@@](C)(O)[C@H](C)C(N)(N)S | C#CC(C)(O)C(C)=C(N)N.S | 74.9 ± 0.8 | 13.6 ± 0.8
C/C=C1/CC[C@@H](S)[C@@H]1Cl | C/C=C1/CC=CC1Cl.S | 67.5 ± 0.7 | 19.9 ± 0.6
C=C(O)[C@@H](C)S[C@](C)(S)CF | C=C(O)C(C)S/C(C)=C\F.S | 71.6 ± 2.2 | 19.4 ± 0.8
CC(O)(S)C1=CCSS1 | C=C(O)C1=CCSS1.S | 61.0 ± 0.6 | 17.1 ± 0.6
CCC(C(O)O)N(O)S | CC/C(=N/O)C(O)O.S | 50.9 ± 2.1 | -5.3 ± 0.6
C#C[C@@](C)(O)[C@H](C)C(N)(N)S | C#C[C@@](C)(O)[C@H](C)C(=N)N.S | 24.6 ± 0.8 | 0.8 ± 0.8
NC(O)OC1(C(=O)S)C=C1 | O=C1NC(O)OC12C=C2.S | 36.1 ± 0.7 | -1.6 ± 0.7
C=C=C(CC)C(F)S | C#C/C(=C/F)CC.S | 58.0 ± 0.6 | 20.0 ± 0.6
CS[C@@](C)(S)[C@@H](C)C#CCl | C=C(SC)C(C)C#CCl.S | 58.6 ± 0.7 | 21.7 ± 0.7
CCC(C(O)O)N(O)S | CCC(N=O)C(O)O.S | 52.6 ± 2.1 | 12.3 ± 0.6
C=C1CCCC1(C)S | C=C1CCC=C1C.S | 59.1 ± 2.1 | 14.3 ± 0.6